Calculated barriers (gas phase, no zero-point energy)

Start: C=C[C@H](C[C@H](C=C)B(O)O)B(O)O
  C=CC(C/C=C\C)B(O)O.O=BO   activation energy 167 ± 4 kJ/mol
  C=C[C@@H](C[C@H]1CCOB1O)B(O)O   activation energy 327 ± 4 kJ/mol


Start: C=CCCC(N)C=C
  NC1=CCCCCC1   activation energy 206 ± 2 kJ/mol
  C[C@@H]1CC=CC[C@@H]1N   activation energy 219 ± 2 kJ/mol
  C=C[C@@]1(N)CC[C@@H]1C   activation energy 232 ± 9 kJ/mol
  C=C[C@@H]1CC[C@H](C)N1   activation energy 238 ± 2 kJ/mol
  C=CC1CCCCN1   activation energy 276 ± 2 kJ/mol
  C=[C-]C([NH3+])CCC=C   activation energy 298 ± 2 kJ/mol
  C=C.C=CCCC=N   activation energy 425 ± 2 kJ/mol
  C=CC=N.C=CCC   activation energy 436 ± 2 kJ/mol


Start: C=CCCC(C=C)SC
  C=CCC/C=C/C.C=S   activation energy 179 ± 3 kJ/mol
  C=CCC/C=C\C.C=S   activation energy 181 ± 3 kJ/mol
  CSC1=CCCCCC1   activation energy 205 ± 3 kJ/mol